Calculated start, saddle point and product (gas phase, no zero-point energy; ±0.6 kcal/mol)

CNC1=C(C)[C@H](S)[C@H](Cl)OC1 → CN[C@]1(Cl)CO[C@@H](S)C=C1C

23
reactant, positions in Å
C -1.604 2.251 -1.114
N -1.642 0.908 -0.547
C -0.428 0.221 -0.405
C -0.172 -0.628 0.603
C -1.184 -0.928 1.672
C 1.141 -1.359 0.644
S 1.910 -1.437 2.306
C 2.151 -0.762 -0.323
Cl 2.872 0.765 0.356
O 1.588 -0.528 -1.558
C 0.533 0.422 -1.539
H -1.246 2.219 -2.141
H -2.618 2.642 -1.135
H -0.972 2.942 -0.549
H -2.172 0.895 0.309
H -1.115 -0.230 2.508
H -2.201 -0.902 1.280
H -1.027 -1.925 2.082
H 1.012 -2.398 0.331
H 1.311 -2.577 2.670
H 2.998 -1.424 -0.470
H 0.011 0.293 -2.486
H 0.962 1.427 -1.514

23
transition state, 41.2 kcal/mol above the reactant
C -1.355 2.356 -1.048
N -1.551 0.989 -0.560
C -0.448 0.161 -0.446
C -0.345 -0.815 0.472
C -1.365 -1.025 1.547
C 0.916 -1.570 0.570
S 2.073 -1.094 1.979
C 1.857 -1.343 -0.513
Cl 1.914 1.680 0.939
O 1.739 -0.486 -1.423
C 0.606 0.438 -1.466
H -1.085 2.346 -2.103
H -2.303 2.879 -0.963
H -0.589 2.891 -0.483
H -2.109 0.972 0.278
H -1.269 -0.267 2.329
H -2.381 -0.989 1.153
H -1.235 -1.998 2.021
H 0.787 -2.644 0.701
H 2.200 -2.388 2.353
H 2.749 -1.953 -0.599
H 0.234 0.344 -2.486
H 1.069 1.404 -1.273

23
product, -0.9 kcal/mol relative to the reactant
C -1.374 2.106 -1.479
N -1.402 0.912 -0.645
C -0.216 0.596 0.059
C -0.383 -0.667 0.857
C -1.649 -0.845 1.637
C 0.580 -1.591 0.836
S 3.209 -1.948 1.200
C 1.875 -1.406 0.108
Cl 0.213 1.932 1.307
O 2.096 -0.061 -0.253
C 0.970 0.491 -0.890
H -0.753 1.937 -2.355
H -2.384 2.303 -1.825
H -1.003 2.985 -0.944
H -2.186 0.941 -0.010
H -1.818 0.013 2.288
H -2.511 -0.949 0.976
H -1.591 -1.737 2.255
H 0.447 -2.525 1.368
H 4.165 -1.913 0.265
H 1.901 -2.035 -0.789
H 0.656 -0.127 -1.741
H 1.268 1.474 -1.244

Bond lengths, start to saddle to product (Å; atoms in order): C6–S7 1.83, 1.88, 2.68; C8–Cl9 1.82, 3.35, 3.92; C3–Cl9 3.43, 3.13, 1.88; S7–C8 2.72, 2.51, 1.81


C[C@H]1CN[C@@H]2O[C@@H]21 → CC1CNCC1=O

16
reactant, positions in Å
C 1.054 -1.440 -0.017
C 0.793 0.058 -0.109
C -0.255 0.405 -1.180
N -1.545 0.272 -0.477
C -1.301 0.654 0.864
O -0.482 1.836 1.059
C 0.115 0.530 1.155
H 1.727 -1.674 0.808
H 0.119 -1.977 0.142
H 1.508 -1.810 -0.935
H 1.722 0.597 -0.295
H -0.095 1.423 -1.533
H -0.215 -0.275 -2.030
H -2.277 0.815 -0.911
H -2.099 0.526 1.578
H 0.509 0.264 2.128

16
transition state, 33.7 kcal/mol above the reactant
C 1.764 -0.744 0.408
C 0.263 -0.600 0.313
C -0.331 0.571 1.082
N -1.547 0.890 0.306
C -1.453 0.441 -0.924
O -0.043 -1.239 -2.050
C -0.226 -0.365 -1.149
H 2.088 -1.021 1.411
H 2.257 0.189 0.130
H 2.083 -1.516 -0.290
H -0.225 -1.528 0.622
H 0.340 1.434 1.019
H -0.582 0.381 2.121
H -2.123 1.682 0.546
H -2.168 0.725 -1.685
H 0.225 0.739 -1.412

16
product, -19.4 kcal/mol relative to the reactant
C 1.737 -0.965 0.435
C 0.254 -0.675 0.328
C -0.257 0.562 1.056
N -1.515 0.850 0.359
C -1.229 0.709 -1.065
O 0.215 -0.953 -2.091
C -0.198 -0.407 -1.100
H 2.025 -1.160 1.467
H 2.321 -0.119 0.071
H 1.994 -1.833 -0.169
H -0.329 -1.537 0.668
H 0.485 1.369 0.955
H -0.438 0.393 2.115
H -1.871 1.768 0.586
H -2.110 0.448 -1.646
H -0.762 1.592 -1.521

Changing bonds at start, saddle and product (Å; atoms numbered as listed): C5–O6 1.45, 2.47, 2.43; C7–H16 1.08, 1.22, 2.12; C5–H16 2.24, 1.77, 1.10